Calculated reactions, lowest barriers found (gas phase, no zero-point energy; products apart; closed-shell steps only; machine-learned potential)

C[C@@H]1[C@H]2CC[C@@]12C
* C=C1CCCC1C, energy change -27.0 ± 0.3 kcal/mol   Ea = 61.4 ± 2.0 kcal/mol
* C=C[C@H]1CC[C@@H]1C, energy change -6.9 ± 0.3 kcal/mol   Ea = 75.2 ± 2.0 kcal/mol


CCC(=C=N)OC
* C=O.CCC#CN, energy change 17.7 ± 0.5 kcal/mol   Ea = 54.3 ± 0.5 kcal/mol  (loss of formaldehyde)
* C/C=C(\C#N)OC.[H][H], energy change 3.5 ± 0.5 kcal/mol   Ea = 62.2 ± 0.5 kcal/mol  (loss of hydrogen)
* CCC1(OC)C=N1, energy change 8.3 ± 0.5 kcal/mol   Ea = 62.6 ± 0.5 kcal/mol
* C=C.COC#CN, energy change 44.9 ± 0.5 kcal/mol   Ea = 63.6 ± 0.5 kcal/mol  (loss of ethylene)
* C.C=C(C#N)OC, energy change -10.4 ± 0.5 kcal/mol   Ea = 77.8 ± 0.5 kcal/mol  (loss of methane)


C[C@@]1(O)CCCO[C@@]1(C)Cl
* C=C1OCCCC1(C)O.Cl, energy change 24.2 ± 0.7 kcal/mol   Ea = 36.9 ± 0.7 kcal/mol  (loss of hydrogen chloride)
* C=C1CCCOC1(C)Cl.O, energy change 16.9 ± 0.7 kcal/mol   Ea = 70.2 ± 0.7 kcal/mol  (loss of water)
* C=C(Cl)C(C)(O)CCCO, energy change 18.0 ± 0.7 kcal/mol   Ea = 80.3 ± 0.7 kcal/mol
* CCCOC(C)(Cl)C(C)=O, energy change 10.5 ± 0.7 kcal/mol   Ea = 91.1 ± 0.7 kcal/mol
* CC(=O)CCCOC(C)Cl, energy change 8.2 ± 0.7 kcal/mol   Ea = 91.5 ± 0.7 kcal/mol
* C.CC1(Cl)OCCCC1=O, energy change 11.9 ± 0.7 kcal/mol   Ea = 97.2 ± 0.7 kcal/mol  (loss of methane)
* C=C(O)CCCOC(C)Cl, energy change 21.9 ± 0.7 kcal/mol   Ea = 106.0 ± 0.7 kcal/mol


C#CP(COC1C[SiH2]1)C(N)=S
* C=C=PCOC1C[SiH2]1.N=C=S, energy change 19.6 ± 0.8 kcal/mol   Ea = 51.2 ± 0.8 kcal/mol
* NC(=S)P1#CC[Si@@H]2C[C@@H]2OC1, energy change 13.8 ± 0.8 kcal/mol   Ea = 52.6 ± 0.8 kcal/mol
* C#CP(COC(C)=[SiH2])C(N)=S, energy change 6.6 ± 0.8 kcal/mol   Ea = 64.5 ± 0.8 kcal/mol
* NC(=S)P1#CC[C@@H]2[SiH2][C@@H]2OC1, energy change 21.6 ± 0.8 kcal/mol   Ea = 72.1 ± 2.1 kcal/mol


CSC/C(Cl)=C/Cl
* C=C(Cl)CCl.C=S, energy change 26.2 ± 0.5 kcal/mol   Ea = 46.1 ± 0.5 kcal/mol
* C=C(Cl)C(Cl)SC, energy change 0.8 ± 0.5 kcal/mol   Ea = 53.7 ± 0.5 kcal/mol  ([1,3] shift of a group)
* C/C(Cl)=C/Cl.C=S, energy change 24.6 ± 0.5 kcal/mol   Ea = 67.1 ± 2.1 kcal/mol
* CS/C=C(\Cl)CCl, energy change -1.9 ± 0.5 kcal/mol   Ea = 70.2 ± 0.5 kcal/mol  ([1,3] hydrogen shift)
* CSC=C=CCl.Cl, energy change 28.6 ± 0.5 kcal/mol   Ea = 77.5 ± 0.5 kcal/mol  (loss of hydrogen chloride)
* CSC(Cl)/C=C\Cl, energy change 0.8 ± 0.5 kcal/mol   Ea = 96.7 ± 0.5 kcal/mol
* CSCC=C(Cl)Cl, energy change 1.6 ± 0.5 kcal/mol   Ea = 99.5 ± 0.5 kcal/mol


BCNC(=C)C
* BCN=C(C)C, energy change -2.1 ± 0.4 kcal/mol   Ea = 62.9 ± 0.4 kcal/mol  ([1,3] hydrogen shift)